Computed activation energies (electronic energies, gas phase; closed-shell steps only; from a machine-learned potential)

NN1CCOC(O)=N1
1. NN1CCOC(=O)N1; barrier 1.81 ± 0.02 eV  ([1,3] hydrogen shift)
2. C=C.N/N=N/C(=O)O; barrier 2.02 ± 0.03 eV  (retro-[4+2] cycloaddition)
3. N[N+]1(/N=C(\[O-])O)CC1; barrier 2.23 ± 0.09 eV  ([1,4] shift of a group)
4. NN(CCO)N=C=O; barrier 2.24 ± 0.02 eV
5. N=NCCOC(=N)O; barrier 2.52 ± 0.03 eV
6. N.OC1=NN=CCO1; barrier 2.95 ± 0.03 eV  (loss of ammonia)
7. C=CN(N)NC(=O)O; barrier 3.70 ± 0.02 eV